Isomers by computed energy, kJ/mol (gas phase, no zero-point energy; best shapes found)

O=C1CC(F)(Cl)CP1 < O=C1PCCC1(F)Cl < O=C1PCC1(F)CCl < OC1=PCC1(F)CCl < O=CP1CC1(F)CCl
0, 19 ± 2, 78 ± 2, 90 ± 2, 116 ± 2

---

CC(=S)C(C)(S)NN < C=C(S)C(C)(S)NN < CC(=S)C(C)([S-])[NH2+]N
0, 25 ± 2, 41 ± 2

---

C=C1OCCC1OC < C=CC(OC)C(C)=O < COC1(C(C)=O)CC1 < C=C/C(OC)=C(/C)O
0, 1 ± 1, 8 ± 1, 27 ± 1

---

CC/C(C)=C/C(C)=C=N < C=C(C=C=C(C)N)CC < CC/C(C)=C/C1=C(N)C1 < C=C([C]N)/C=C(\C)CC
0, 26 ± 3, 93 ± 3, 115 ± 3

---

C=NCCC(C(N)=S)=C(C)C < CC(C)=CC(=N)SN1CCC1 < CC(C)C(=C=N)SN1CCC1 < CC(C)=C=C(N)SN1CCC1 < CC(C)=C=C(N)S1=NCCC1 < C=C(C)/[C-]=C(\[NH3+])SN1CCC1
0, 100 ± 3, 157 ± 3, 190 ± 3, 215 ± 3, 398 ± 3

---

CC1CCB(O)[OH+]1 < CC[CH+]CB(O)O < CC[C+](C)B(O)O
0, 44 ± 2, 71 ± 2